Retro-[2+1] cycloaddition, calculated barrier (gas phase, electronic energies; ±0.5 kcal/mol)

(barrier; kcal/mol)
O=NC1OC1=O → O=CN=O.[C-]#[O+]: 24.5
O=NC1OC1=O → C#[N+][O-].O=C=O: 9.5
O=C1OC1NO → O=CNO.[C-]#[O+]: 27.7
N[C@H]1C=C(C=O)[C@@]12CC2=O → C=C1C(C=O)=CC1N.[C-]#[O+]: 36.8